Loss of isocyanic acid, calculated (gas phase, no zero-point energy; products apart; closed-shell steps only; from a machine-learned potential, ±3 kJ/mol)

barrier, reaction energy in kJ/mol
CC[C@@H]1C[C@@H](OC#N)[C@H]1OC | CC[C@@H]1C=C[C@H]1OC.N=C=O | 168 | -4
COC/C(=C\Cl)CC(N)=O | C=C(CCl)COC.N=C=O | 249 | 73
C=C(CC)C(=C)C(N)=O | C=CC(=C)CC.N=C=O | 336 | 62
C=C(C#CNC)C(N)=O | C=CC#CNC.N=C=O | 343 | 81
C[C@@H](C(N)=O)[C@@H]1CO1 | CCC1CO1.N=C=O | 366 | 74
CCC(F)(OC=O)C(N)=O | CCC(F)OC=O.N=C=O | 389 | 64